Calculated reactions, lowest barriers found (gas phase, no zero-point energy; relative to separate molecules)

**C=CO.NC/C=C/O**

| product | barrier (kJ/mol) | reaction energy (kJ/mol) | kind |
|---|---|---|---|
| NCCC(O)CC=O | 114 ± 2 | -137 ± 2 | addition |
| NCC(CO)CC=O | 140 ± 2 | -131 ± 2 | addition |

**C=CO.N/C=C/O**

| product | barrier (kJ/mol) | reaction energy (kJ/mol) | kind |
|---|---|---|---|
| NC(CO)CC=O | 101 ± 2 | -129 ± 2 | addition |
| [NH3+][CH-]C(O)CC=O | 177 ± 2 | 103 ± 2 | addition |

**C=CO.COC(=O)/C=C/O**

| product | barrier (kJ/mol) | reaction energy (kJ/mol) | kind |
|---|---|---|---|
| COC(=O)[C@@H](C=O)[C@H](C)O | 114 ± 2 | -115 ± 2 | addition |
| COC(=O)CC(O)CC=O | 122 ± 2 | -126 ± 2 | addition |

**C=CO.CC(=O)N/C=C/O**

| product | barrier (kJ/mol) | reaction energy (kJ/mol) | kind |
|---|---|---|---|
| CC(=O)N[C@@H](C=O)[C@@H](C)O | 89 ± 3 | -155 ± 3 | addition |

**C=CO.O/C=C/OC(F)(F)F**

| product | barrier (kJ/mol) | reaction energy (kJ/mol) | kind |
|---|---|---|---|
| O=CCC(CO)OC(F)(F)F | 143 ± 3 | -146 ± 3 | addition |
| C=C[C@@H](O)[C@@H](O)OC(F)(F)F | 246 ± 3 | -128 ± 3 |  |

**C=CO.O/C=C/Br**

| product | barrier (kJ/mol) | reaction energy (kJ/mol) | kind |
|---|---|---|---|
| C[C@@H](O)[C@@H](Br)C=O | 96 ± 2 | -148 ± 2 | addition |
| C[C@@H](O)[C@H](Br)C=O | 101 ± 2 | -147 ± 2 | addition |
| O=CCC(O)CBr | 110 ± 2 | -153 ± 2 | addition |
| O=CC(Br)CCO | 144 ± 2 | -136 ± 2 | addition |
| O=CCC(Br)CO | 145 ± 2 | -142 ± 2 | addition |

**C=CO.O/C=C/C1CC1**

| product | barrier (kJ/mol) | reaction energy (kJ/mol) | kind |
|---|---|---|---|
| O=CCC(O)CC1CC1 | 118 ± 2 | -135 ± 2 | addition |
| O=CCC(CO)C1CC1 | 138 ± 2 | -120 ± 2 | addition |

**C=CO.CC(C)/C=C/O**

| product | barrier (kJ/mol) | reaction energy (kJ/mol) | kind |
|---|---|---|---|
| CC(C)[C@@H](C=O)[C@@H](C)O | 111 ± 2 | -134 ± 2 | addition |
| CC(C)[C@@H](C=O)[C@H](C)O | 116 ± 2 | -125 ± 2 | addition |
| CC(C)C(C=O)CCO | 145 ± 2 | -119 ± 2 | addition |

**C=CO.O/C=C\CCl**

| product | barrier (kJ/mol) | reaction energy (kJ/mol) | kind |
|---|---|---|---|
| O=CCC(O)CCCl | 118 ± 2 | -141 ± 2 | addition |
| C[C@@H](O)[C@@H](C=O)CCl | 133 ± 2 | -124 ± 2 | addition |
| O=CCC(CO)CCl | 150 ± 2 | -123 ± 2 | addition |
| O=CC(CCl)CCO | 155 ± 2 | -117 ± 2 | addition |
| C[C@@H](O)[C@H](O)/C=C\Cl | 163 ± 2 | -95 ± 2 | addition |
| OCCC(O)/C=C\Cl | 187 ± 2 | -70 ± 2 | addition |

**C=CO.CP(C)/C=C\O**

| product | barrier (kJ/mol) | reaction energy (kJ/mol) | kind |
|---|---|---|---|
| CP(C)CC(O)CC=O | 114 ± 3 | -113 ± 3 | addition |
| CP(C)C(C=O)CCO | 178 ± 3 | -102 ± 3 | addition |
| C=COC(O)CP(C)C | 182 ± 3 | -62 ± 3 | addition |
| CP(C)CC(O)C[C]O | 324 ± 3 | 105 ± 3 | addition |

**C=CO.N/C=C\O**

| product | barrier (kJ/mol) | reaction energy (kJ/mol) | kind |
|---|---|---|---|
| NC(CO)CC=O | 104 ± 2 | -109 ± 2 | addition |
| NCC(O)CC=O | 112 ± 2 | -121 ± 2 | addition |
| C[C@@H](O)[C@@H](O)C=N | 126 ± 2 | -114 ± 2 | addition |
| N=CC(O)CCO | 158 ± 2 | -96 ± 2 | addition |
| N/C=C\OCCO | 258 ± 2 | -51 ± 2 | addition |

**C=CO.CC(=O)N/C=C\O**

| product | barrier (kJ/mol) | reaction energy (kJ/mol) | kind |
|---|---|---|---|
| CC(=O)/N=C/[C@@H](O)[C@H](C)O | 150 ± 3 | -62 ± 3 | addition |
| CC(=O)/N=C/[C@@H](O)[C@@H](C)O | 154 ± 3 | -64 ± 3 | addition |